Computed reactions, easiest found (gas phase, no zero-point energy; relative to separate molecules; products apart, ions in contact)

Reactant: OCBr.c1cc[nH]c1
Product: C1=CC[NH+]=C1.C=O.[Br-]
Reaction energy: 47 ± 3 kJ/mol
Barrier: 93 ± 2 kJ/mol

Reactant: OCBr.c1cc[nH]c1
Product: C1=C[NH+]=CC1.C=O.[Br-]
Reaction energy: 60 ± 2 kJ/mol
Barrier: 112 ± 2 kJ/mol

Reactant: OCBr.c1cc[nH]c1
Product: Br.C=O.c1cc[nH]c1
Reaction energy: 68 ± 2 kJ/mol
Barrier: 135 ± 2 kJ/mol

Reactant: OCOC(F)(F)F.[SiH4]
Product: FC(F)(F)OCO[SiH3].[H][H]
Reaction energy: -62 ± 2 kJ/mol
Barrier: 175 ± 2 kJ/mol

Reactant: OCOC(F)(F)F.[SiH4]
Product: CO.FC(F)(F)O[SiH3]
Reaction energy: -128 ± 2 kJ/mol
Barrier: 263 ± 2 kJ/mol

Reactant: OCOC(F)(F)F.[SiH4]
Product: F[SiH3].OCOC(F)F
Reaction energy: -160 ± 2 kJ/mol
Barrier: 290 ± 2 kJ/mol

Reactant: OCOC(F)(F)F.[SiH4]
Product: OC([SiH3])OC(F)(F)F.[H][H]
Reaction energy: 47 ± 2 kJ/mol
Barrier: 352 ± 2 kJ/mol

Reactant: OCF.[SiH4]
Product: FCO[SiH3].[H][H]
Reaction energy: -77 ± 1 kJ/mol
Barrier: 157 ± 1 kJ/mol

Reactant: OCF.[SiH4]
Product: CO.F[SiH3]
Reaction energy: -185 ± 1 kJ/mol
Barrier: 234 ± 1 kJ/mol

Reactant: OCF.[SiH4]
Product: CO[SiH3].F
Reaction energy: -146 ± 1 kJ/mol
Barrier: 268 ± 2 kJ/mol

Reactant: OCF.[SiH4]
Product: OC(F)[SiH3].[H][H]
Reaction energy: 38 ± 1 kJ/mol
Barrier: 341 ± 1 kJ/mol

Reactant: COC(=O)CO.[SiH4]
Product: COC(=O)CO[SiH3].[H][H]
Reaction energy: -61 ± 2 kJ/mol
Barrier: 175 ± 2 kJ/mol

Reactant: COC(=O)CO.[SiH4]
Product: COC(CO)O[SiH3]
Reaction energy: -95 ± 2 kJ/mol
Barrier: 179 ± 2 kJ/mol

Reactant: COC(=O)CO.[SiH4]
Product: CO[SiH3].O=CCO
Reaction energy: -45 ± 2 kJ/mol
Barrier: 204 ± 2 kJ/mol

Reactant: COC(=O)CO.[SiH4]
Product: CO.O=C([SiH3])CO
Reaction energy: 63 ± 2 kJ/mol
Barrier: 308 ± 2 kJ/mol

Reactant: O=[N+]([O-])CO.[SiH4]
Product: OCN(O)O[SiH3]
Reaction energy: -139 ± 2 kJ/mol
Barrier: 154 ± 2 kJ/mol

Reactant: O=[N+]([O-])CO.[SiH4]
Product: O=[N+]([O-])CO[SiH3].[H][H]
Reaction energy: -65 ± 2 kJ/mol
Barrier: 170 ± 2 kJ/mol

Reactant: CC#CCO.[SiH4]
Product: CC#CCO[SiH3].[H][H]
Reaction energy: -68 ± 2 kJ/mol
Barrier: 157 ± 2 kJ/mol

Reactant: CC#CCO.[SiH4]
Product: C/C([SiH3])=C/CO
Reaction energy: -168 ± 2 kJ/mol
Barrier: 215 ± 2 kJ/mol

Reactant: CC(=O)CO.[SiH4]
Product: CC(CO)O[SiH3]
Reaction energy: -155 ± 2 kJ/mol
Barrier: 159 ± 2 kJ/mol

Reactant: CC(=O)CO.[SiH4]
Product: CC(=O)CO[SiH3].[H][H]
Reaction energy: -59 ± 2 kJ/mol
Barrier: 173 ± 2 kJ/mol

Reactant: CC(=O)CO.[SiH4]
Product: CC(O)([SiH3])CO
Reaction energy: -44 ± 2 kJ/mol
Barrier: 284 ± 3 kJ/mol

Reactant: CC(=O)CO.[SiH4]
Product: O=C(CO)C[SiH3].[H][H]
Reaction energy: 20 ± 2 kJ/mol
Barrier: 337 ± 2 kJ/mol

Reactant: OCCCl.[SiH4]
Product: [H][H].[SiH3]OCCCl
Reaction energy: -64 ± 1 kJ/mol
Barrier: 166 ± 1 kJ/mol

Reactant: OCCCl.[SiH4]
Product: CCO.[SiH3]Cl
Reaction energy: -147 ± 1 kJ/mol
Barrier: 302 ± 2 kJ/mol

Reactant: OCCCl.[SiH4]
Product: OCC([SiH3])Cl.[H][H]
Reaction energy: 30 ± 1 kJ/mol
Barrier: 342 ± 2 kJ/mol

Reactant: CS(=O)(=O)CO.[SiH4]
Product: C[SH](=O)(CO)O[SiH3]
Reaction energy: 113 ± 2 kJ/mol
Barrier: 176 ± 2 kJ/mol

Reactant: CS(=O)(=O)CO.[SiH4]
Product: CS(=O)(=O)CO[SiH3].[H][H]
Reaction energy: -63 ± 2 kJ/mol
Barrier: 177 ± 2 kJ/mol

Reactant: CS(=O)(=O)CO.[SiH4]
Product: CS(=O)CO.O[SiH3]
Reaction energy: -104 ± 2 kJ/mol
Barrier: 295 ± 2 kJ/mol

Reactant: CS(=O)(=O)CO.[SiH4]
Product: CS(=O)(=O)C(O)[SiH3].[H][H]
Reaction energy: 41 ± 2 kJ/mol
Barrier: 324 ± 2 kJ/mol

Reactant: OCC1CC1.[SiH4]
Product: [H][H].[SiH3]OCC1CC1
Reaction energy: -70 ± 2 kJ/mol
Barrier: 151 ± 2 kJ/mol

Reactant: OCC1CC1.[SiH4]
Product: CC1CC1.O[SiH3]
Reaction energy: -166 ± 2 kJ/mol
Barrier: 282 ± 2 kJ/mol

Reactant: OCC1CC1.[SiH4]
Product: OCC1([SiH3])CC1.[H][H]
Reaction energy: 19 ± 2 kJ/mol
Barrier: 317 ± 2 kJ/mol

Reactant: OCC1CC1.[SiH4]
Product: OC[C@H]1C[C@H]1[SiH3].[H][H]
Reaction energy: 21 ± 2 kJ/mol
Barrier: 331 ± 2 kJ/mol

Reactant: OCc1ccc(C(F)(F)F)cc1.[SiH4]
Product: FC(F)(F)c1ccc(CO[SiH3])cc1.[H][H]
Reaction energy: -67 ± 4 kJ/mol
Barrier: 158 ± 4 kJ/mol

Reactant: OCc1ccc(C(F)(F)F)cc1.[SiH4]
Product: OCC1=CC([SiH3])C(C(F)(F)F)=CC1
Reaction energy: 7 ± 4 kJ/mol
Barrier: 196 ± 4 kJ/mol

Reactant: OCc1ccc(C(F)(F)F)cc1.[SiH4]
Product: OCC1=CCC(C(F)(F)F)=CC1[SiH3]
Reaction energy: 2 ± 4 kJ/mol
Barrier: 196 ± 4 kJ/mol

Reactant: OCc1ccc(C(F)(F)F)cc1.[SiH4]
Product: OC[C@@H]1C=C[C@]([SiH3])(C(F)(F)F)C=C1
Reaction energy: 16 ± 4 kJ/mol
Barrier: 206 ± 4 kJ/mol

Reactant: OCc1ccc(C(F)(F)F)cc1.[SiH4]
Product: OC[C@@]1([SiH3])C=C[C@@H](C(F)(F)F)C=C1
Reaction energy: 13 ± 4 kJ/mol
Barrier: 208 ± 4 kJ/mol

Reactant: CO.[SiH4]
Product: CO[SiH3].[H][H]
Reaction energy: -70 ± 1 kJ/mol
Barrier: 150 ± 1 kJ/mol

Reactant: CO.[SiH4]
Product: C.O[SiH3]
Reaction energy: -190 ± 1 kJ/mol
Barrier: 283 ± 1 kJ/mol

Reactant: CO.[SiH4]
Product: OC[SiH3].[H][H]
Reaction energy: 40 ± 1 kJ/mol
Barrier: 344 ± 1 kJ/mol